Calculated reactions, lowest barriers found (electronic energies, gas phase; products apart; closed-shell steps only; ±3 kJ/mol)

Start: C=C(CC)C(C(C)=N)C(C)C
  C.C=C(CC)C(C#N)C(C)C   reaction energy 12 kJ/mol   barrier 415 kJ/mol